Isomers by computed energy, kcal/mol (gas phase, no zero-point energy; best shapes found)

| isomer | energy |
|---|---|
| N#CCC1(O)CCC(=O)S1 | 0.0 |
| N#CCC(=O)CCC(=O)S | 6.7 ± 0.7 |
| N#CCC1(O)CCC(=S)O1 | 8.0 ± 0.7 |
| N#C/C=C(/O)CCC(=O)S | 10.6 ± 0.7 |
| N#CCC(=O)CCC(O)=S | 11.2 ± 0.7 |
| N#C/C=C1/CCC(O)(S)O1 | 17.4 ± 0.7 |
| N#CCC1(O)CC=C(S)O1 | 21.5 ± 0.7 |
| N#CCC1=CCC(O)(S)O1 | 22.5 ± 0.7 |
| N#CCC(=O)C/C=C(\O)S | 26.0 ± 0.7 |

| isomer | energy |
|---|---|
| C=C(C)C(=C)C(=O)Br | 0.0 |
| CC1=C(C(=O)Br)CC1 | 2.0 ± 0.6 |
| CC(C(=O)Br)=C1CC1 | 13.6 ± 0.6 |
| C=C(C)C1=C(Br)OC1 | 30.3 ± 0.6 |

| isomer | energy |
|---|---|
| CC(=O)/C=C(\O)CCC(=O)CC#N | 0.0 |
| CC(=O)CC(=O)CCC(=O)CC#N | 0.9 ± 0.9 |
| CC(=O)CC1(O)CC/C(=C\C#N)O1 | 1.5 ± 0.9 |
| CC(=O)CC1=CCC(O)(CC#N)O1 | 8.0 ± 0.9 |
| C=C(O)CC(=O)CCC(=O)CC#N | 12.2 ± 0.9 |
| CC(=O)CC1(O)CCC(=O)C=C=N1 | 32.0 ± 0.9 |

| isomer | energy |
|---|---|
| O/C=C1\CCSC1 | 0.0 |
| C[C@@H]1SC[C@@H]1C=O | 6.8 ± 0.5 |
| CC1SC/C1=C/O | 14.8 ± 0.5 |
| C/C=C(\C=[OH+])C[S-] | 55.5 ± 2.1 |

| isomer | energy |
|---|---|
| CC(=O)OCC(=O)Cl | 0.0 |
| CC(=O)OC(=O)CCl | 0.8 ± 0.6 |
| CC1(Cl)OCC(=O)O1 | 3.4 ± 0.6 |
| O=C1COC(CCl)O1 | 10.8 ± 0.6 |
| C=C(Cl)OCC(=O)O | 23.5 ± 0.6 |
| CC1(Cl)OC=C(O)O1 | 30.7 ± 0.6 |

| isomer | energy |
|---|---|
| CC1(O)SN=NCC1=O | 0.0 |
| CC(=O)C(=O)CNN=S | 5.6 ± 0.6 |
| CC(=O)C1CN=NSO1 | 13.9 ± 0.6 |

| isomer | energy |
|---|---|
| N#CC1(Cl)CCOC1 | 0.0 |
| CO/C=C(/C#N)CCl | 9.6 ± 0.6 |
| N#CCC1(CCl)CO1 | 14.3 ± 0.6 |
| N#CC1(CCl)COC1 | 16.1 ± 0.6 |

| isomer | energy |
|---|---|
| C=C(C)C1(Br)CCN=C1C | 0.0 |
| C=C(C)C1=C(C)NCC1Br | 3.4 ± 0.7 |
| C=C(C)C1(Br)CCNC1=C | 8.8 ± 0.7 |
| [CH-]=C1[NH2+]CCC1(Br)C(=C)C | 72.5 ± 0.7 |

| isomer | energy |
|---|---|
| CS(=O)C(=O)CCC(=O)CC=O | 0.0 |
| CS(=O)C(=O)CCC(=O)C1CO1 | 22.5 ± 0.8 |
| CS(=O)C1=CCC(O)(C2CO2)O1 | 32.2 ± 0.8 |

| isomer | energy |
|---|---|
| CP(C)C(=O)CCC(=O)CCl | 0.0 |
| CP(C)C(C=O)CC(=O)CCl | 3.6 ± 0.8 |
| CP(C)C(=O)C/C=C(\O)CCl | 7.5 ± 0.8 |
| CP(C)C1(O)CC=C(CCl)O1 | 9.7 ± 0.8 |